Lowest calculated barriers found (gas phase, electronic energies; products apart; ±0.6 kcal/mol)

CC1C=CCOC(=N)C1

| product | reaction energy (kcal/mol) | barrier (kcal/mol) | kind |
|---|---|---|---|
| C=C[C@@H]1NC(=O)C[C@@H]1C | -20.4 | 47.7 | [3,3] sigmatropic shift |
| C=C1NC(/C=C\C)CO1 | +12.8 | 54.8 | [3,3] sigmatropic shift |
| CC(/C=C\CO)CC#N | +3.3 | 61.1 |  |
| C=C/C=C(/C)CC(=N)O | +0.3 | 74.0 |  |
| C[C@@H]1CC2=N[C@H](CO2)C1 | +27.6 | 75.0 |  |
| CC(C=C=N)/C=C\CO | +31.0 | 80.8 |  |
| CC(C)/C=C\COC#N | +19.0 | 107.3 |  |

C#CO[C@@]1(C)C[C@@H]1Cl

| product | reaction energy (kcal/mol) | barrier (kcal/mol) | kind |
|---|---|---|---|
| C=C1CC1Cl.C=C=O | -4.3 | 39.8 | loss of ketene |
| C=C=O.CC1=CC1Cl | -0.4 | 39.9 | loss of ketene |
| C/C(=C\Cl)CC=C=O | -48.2 | 43.3 |  |
| C=C=O.CC1=C(Cl)C1 | +6.0 | 44.6 | loss of ketene |
| C=C(C)C(Cl)C=C=O | -47.6 | 46.3 |  |